Partners for SCc1ccc(Cl)cc1: lowest calculated barriers found (gas phase, electronic energies; relative to separate molecules; machine-learned potential, ±0.9 kcal/mol)

| partner | products | barrier (kcal/mol) | reaction energy (kcal/mol) |
|---|---|---|---|
| ozone | SCC1=CC=C(Cl)[C@@H]2OOO[C@H]12 | 15 | -23 |
| methylborane | CB[C@@H]1C=C(Cl)C=C[C@H]1CS | 18 | 0 |
| dimethylborane | CB(C)[C@@H]1C=C(Cl)C=C[C@H]1CS | 23 | +4 |
| cyclopentadiene | SCC1=CC=C(Cl)[C@@H]2[C@H]1[C@H]1C=C[C@@H]2C1 | 29 | +1 |
| isoprene | C=C(C)[C@@H]1C[C@]2(Cl)C=C[C@@]1(CS)C=C2 | 34 | +4 |
| 1,3-butadiene | SCC1=CC=C(Cl)[C@@H]2CC=CC[C@H]12 | 36 | -12 |
| hydroxyborane | OBC1C=C(Cl)CC=C1CS | 45 | -2 |